Calculated reactions, lowest barriers found (gas phase, electronic energies; reactants and products apart; closed-shell steps only)

Reactant: C#N.Fc1ccc(-c2ccccc2)cc1
Product: Fc1ccc(C2=C[C@@H]3C=C[C@H]2C=N3)cc1
Barrier: 188 ± 4 kJ/mol
Reaction energy: 96 ± 4 kJ/mol

Reactant: C#N.Fc1ccc(-c2ccccc2)cc1
Product: Fc1ccc([C@]23C=C[C@H](C=C2)C=N3)cc1
Barrier: 190 ± 4 kJ/mol
Reaction energy: 105 ± 5 kJ/mol

Reactant: C#N.Fc1ccc(-c2ccccc2)cc1
Product: FC1=C[C@@H]2N=C[C@H]1C=C2c1ccccc1
Barrier: 193 ± 4 kJ/mol
Reaction energy: 104 ± 4 kJ/mol

Reactant: C#N.Fc1ccc(-c2ccccc2)cc1
Product: FC1=C[C@@H]2N=C[C@@H]3C=CC=CC3=C2C=C1
Barrier: 215 ± 5 kJ/mol
Reaction energy: 134 ± 5 kJ/mol

Reactant: C#N.Fc1ccc(-c2ccccc2)cc1
Product: N#C[C@]1(c2ccccc2)C=C[C@@H](F)C=C1
Barrier: 253 ± 4 kJ/mol
Reaction energy: 51 ± 4 kJ/mol

Reactant: CSN(N)C(C)NN
Product: C/C=N/N.CSNN
Barrier: 221 ± 2 kJ/mol
Reaction energy: 42 ± 2 kJ/mol

Reactant: NC1=C([SiH3])CCCC1Cl
Product: Cl.NC1=CCCC=C1[SiH3]
Barrier: 203 ± 3 kJ/mol
Reaction energy: 77 ± 3 kJ/mol

Reactant: NC1=C([SiH3])CCCC1Cl
Product: NC1=CCCCC1([SiH3])Cl
Barrier: 208 ± 9 kJ/mol
Reaction energy: 11 ± 3 kJ/mol

Reactant: NC1=C([SiH3])CCCC1Cl
Product: Cl.NC1=C([SiH3])CCC=C1
Barrier: 215 ± 3 kJ/mol
Reaction energy: 73 ± 3 kJ/mol

Reactant: NC1=C([SiH3])CCCC1Cl
Product: Cl.NC1=CCCCC1=[SiH2]
Barrier: 242 ± 3 kJ/mol
Reaction energy: 150 ± 3 kJ/mol

Reactant: NC1=C([SiH3])CCCC1Cl
Product: N=C1[C@@H]([SiH3])CCC[C@@H]1Cl
Barrier: 262 ± 3 kJ/mol
Reaction energy: 5 ± 3 kJ/mol

Reactant: C=P.c1ccccc1
Product: C1=C[C@H]2C=C[C@@H]1CP2
Barrier: 81 ± 3 kJ/mol
Reaction energy: -25 ± 2 kJ/mol

Reactant: N#CCc1ccc(Br)cc1
Product: Brc1ccc(C2C=N2)cc1
Barrier: 326 ± 9 kJ/mol
Reaction energy: 172 ± 3 kJ/mol

Reactant: N#CCc1ccc(Br)cc1
Product: N#CC=C1C=CC(Br)C=C1
Barrier: 410 ± 3 kJ/mol
Reaction energy: 88 ± 3 kJ/mol

Reactant: C=C1C[C@@H](N)[C@@H](O)C[C@H]1N
Product: C[C@]12C[C@@H](N)[C@H](C[C@H]1N)O2
Barrier: 280 ± 3 kJ/mol
Reaction energy: -15 ± 3 kJ/mol

Reactant: C=C1C[C@@H](N)[C@@H](O)C[C@H]1N
Product: C=C1C=C[C@H](O)[C@H](N)C1.N
Barrier: 302 ± 3 kJ/mol
Reaction energy: 55 ± 3 kJ/mol

Reactant: C=C1C[C@@H](N)[C@@H](O)C[C@H]1N
Product: C[C@H]1C[C@@H](N)[C@@H](O)CC1=N
Barrier: 343 ± 3 kJ/mol
Reaction energy: -33 ± 3 kJ/mol

Reactant: C=C1C[C@@H](N)[C@@H](O)C[C@H]1N
Product: C=C(C=N)C[C@@H](N)[C@H](C)O
Barrier: 468 ± 3 kJ/mol
Reaction energy: 65 ± 3 kJ/mol

Reactant: C=C1C[C@@H](N)[C@@H](O)C[C@H]1N
Product: C=C(CC=N)C(N)CCO
Barrier: 474 ± 3 kJ/mol
Reaction energy: 98 ± 3 kJ/mol